Isomers, calculated energies in kJ/mol (gas phase, electronic energies; best shapes found)

C=N/C(C=O)=C(/C)O < C=[NH+]/C(C=O)=C(/C)[O-] < C/N=C(/C=O)C(C)=O < C=C(O)/C(C=O)=N\C
0, 3 ± 2, 15 ± 2, 47 ± 2

---

CC(=[OH+])CC1CC1 < C[C+](CO)C1CC1 < CC1(C2CC2)C[OH+]1
0, 61 ± 1, 131 ± 1

---

CC(=[NH2+])[BH2-]OC(C)N < C=C(N)[BH2-][OH+]C(C)N < C=C(N)[BH2-]OC(C)[NH3+] < [CH-]=C([NH3+])[BH2-][OH+]C(C)N
0, 95 ± 2, 109 ± 2, 369 ± 2

---

CC[C@]1(C=C=O)S[C@H]1C < CCC(=C=C=O)C(C)S < C[C@H](S)[C@@H]1C(=C=O)[C@H]1C
0, 57 ± 3, 74 ± 3

---

CCC/C(C)=C(/C)C(=O)CC < CCC(=O)[C@]1(C)[C@@H](C)[C@H]1CC < CC/C=C(/C)[C@]1(C)O[C@H]1CC
0, 18 ± 2, 91 ± 2

---

CC1(C)COCOC1(C)N < CC1(C)CNC1(C)OCO < C=C(C)C(C)(NC)OCO < CN1C(C)(C)C1(C)OCO
0, 71 ± 3, 88 ± 3, 111 ± 3